Loss of acetic acid: 6 computed examples (gas phase, electronic energies; closed-shell steps only)

(barrier; eV)
CC(=C=N)COC(C)O | C=C(C)C=N.CC(=O)O | 1.95 ± 0.03
CC(=O)OC(O)Cl | CC(=O)O.O=CCl | 0.74 ± 0.02
CS[C@H](C)CO[C@H](C)O | CC(=O)O.CSC(C)C | 3.88 ± 0.09
O=C(O)CC(O)Cl | CC(=O)O.O=CCl | 4.07 ± 0.02
C=C(NS)N(C)OC(C)O | C/N=C(\C)NS.CC(=O)O | 1.46 ± 0.04
C#CC(NC)OC(=C)O | C#C/C=N/C.CC(=O)O | 0.97 ± 0.03